Calculated reactions and barriers (gas phase, electronic energies; reactants and products apart; closed-shell steps only; from a machine-learned potential)

C(#[N:1])[CH:2]1C[SiH2]1.NN=[C:3]=[C:4]1CC1>>N/N=[CH:3]/[C:4]1([N:1]=C=[C:2]2C[SiH2]2)CC1
broken C2–H5; formed N1–C4, H5–C3
ΔE -15.8 ± 0.8 kcal/mol; barrier 43.1 ± 0.8 kcal/mol

* * *

C[C@H]1CN(C)[C@H:1](C)[N:2](O)[C:3]1=O>>CC(CN(C)/[C:1](C)=[N:2]/O)[CH:3]=O
broken C1–H4, N2–C3; formed C3–H4
ΔE 18.5 ± 0.8 kcal/mol; barrier 69.5 ± 0.8 kcal/mol

C[C@H]1N(C)C[C@H:1](C)C(=O)[N:2]1O>>CC1N(C)C[C:1](C)=C([O-])[NH+:2]1O
broken C1–H3; formed N2–H3
ΔE 31.5 ± 0.8 kcal/mol; barrier 76.4 ± 0.8 kcal/mol

C[C@H]1C[N:1](C)[C@H:2]([CH3:3])N(O)C1=O>>CC(C[NH:1]C)C(=O)N(O)[CH:2]=[CH2:3]
broken N1–C2, C3–H4; formed N1–H4
ΔE 19.0 ± 0.8 kcal/mol; barrier 78.4 ± 0.8 kcal/mol

C[C@@H]1C(=O)N(O)[C@@H:3](C)[N:2](C)[CH2:1]1>>CC(C(=O)N(O)/[C:3](C)=[N:2]/C)[CH3:1]
broken C1–N2, C3–H4; formed C1–H4
ΔE 3.6 ± 0.8 kcal/mol; barrier 88.3 ± 2.1 kcal/mol

* * *

FN1OC=C1O[C:4]#[CH:3].F[C:1]1=C[CH2:2]CO1>>FN1OC=C1O[C:4]([C:1]1(F)C=[CH:2]CO1)=[CH2:3]
broken C2–H5; formed C1–C4, H5–C3
ΔE -58.9 ± 1.0 kcal/mol; barrier 37.0 ± 1.0 kcal/mol

* * *

C1=C/C(=[CH:2]\O[CH3:1])[O+]=C1>>c1coc([CH2:2][O+]=[CH2:1])c1
broken C1–H3; formed C2–H3
ΔE 21.4 ± 0.3 kcal/mol; barrier 67.0 ± 0.4 kcal/mol

* * *

CC1CC([NH2:1])=[N:2]OC1=S>>CC1CC(=[NH:1])[NH:2]OC1=S
broken N1–H3; formed N2–H3
ΔE 6.7 ± 0.6 kcal/mol; barrier 50.4 ± 0.6 kcal/mol

C[CH:1]1CC(N)=NOC1=[S:2]>>C[C:1]1=C([SH:2])ON=C(N)C1
broken C1–H3; formed S2–H3
ΔE 7.6 ± 0.6 kcal/mol; barrier 59.3 ± 0.6 kcal/mol

C[CH:1]1CC(N)=N[O:2][C:3]1=S>>C[C:1](C/C(N)=N\[OH:2])=[C:3]=S
broken C1–H4, O2–C3; formed O2–H4
ΔE 20.7 ± 0.6 kcal/mol; barrier 75.7 ± 0.6 kcal/mol

NC1=[N:4]OC(=S)[CH:2]([CH3:1])[CH2:3]1>>NC(=[CH2:3])[NH:4]OC(=S)[CH:2]=[CH2:1]
broken C1–H5, C2–C3; formed N4–H5
ΔE 29.2 ± 0.6 kcal/mol; barrier 77.1 ± 0.6 kcal/mol

C[CH:1]1[CH2:2]C(N)=N[O:3][C:4]1=S>>C[CH:1]=[C:4]=S.NC(N=[O:3])=[CH2:2]
broken C1–C2, O3–C4
ΔE 60.3 ± 0.6 kcal/mol; barrier 85.0 ± 0.6 kcal/mol

CC1C(=S)ON=[C:2]([NH2:3])[CH2:1]1>>CC(C(=S)ON=[C:2]=[NH:3])[CH3:1]
broken C1–C2, N3–H4; formed C1–H4
ΔE 29.1 ± 0.7 kcal/mol; barrier 105.4 ± 0.7 kcal/mol

* * *

O=CC[N:1](CB(O)[OH:3])[CH:2]=O>>O=CC[NH:1]CB(O)[O:3][CH:2]=O
broken N1–C2, O3–H4; formed N1–H4, C2–O3
ΔE 18.8 ± 0.7 kcal/mol; barrier 49.1 ± 0.7 kcal/mol

O=C[N:2]([CH2:1]C=[O:4])[CH2:3]B(O)O>>C(=[CH2:1])[OH:4].O=C/[N:2]=[CH:3]\B(O)O
broken C1–N2, C3–H5; formed O4–H5
ΔE 39.8 ± 0.7 kcal/mol; barrier 76.4 ± 0.7 kcal/mol

O=[CH:3][N:2](CB(O)O)[CH2:1]C=[O:4]>>C(=[CH2:1])[OH:4].O=[C:3]=[N:2]CB(O)O
broken C1–N2, C3–H5; formed O4–H5
ΔE 18.3 ± 0.7 kcal/mol; barrier 88.7 ± 2.1 kcal/mol

O=[CH:4][CH2:1][N:2](C=[O:3])CB(O)O>>O=[C:4]=[CH2:1].OB(O)C/[N:2]=C/[OH:3]
broken C1–N2, C4–H5; formed O3–H5
ΔE 28.6 ± 0.7 kcal/mol; barrier 91.3 ± 0.7 kcal/mol

O=CC[N:1]([CH:2]=O)[CH2:3]B(O)O>>O=CC[N:1]=[C:2]=O.OB(O)[CH3:3]
broken N1–C3, C2–H4; formed C3–H4
ΔE 10.8 ± 0.7 kcal/mol; barrier 91.7 ± 0.7 kcal/mol